Easiest reactions found, calculated (electronic energies, gas phase; relative to separate molecules; ±0.7 kcal/mol)

Reactions of C1=C(C2CC2)C1.NC#CO
- NC(=C=O)[C@H]1C[C@@H]1C1CC1: ΔE -75.7 kcal/mol   activation energy 9.4 kcal/mol